Computed reactions, easiest found (gas phase, electronic energies; reactants and products apart; closed-shell steps only; from a machine-learned potential)

Reactant: CC[C@@]12O[C@@H]1C[C@H](N)C[C@H]2C
Product: C/C=C1\[C@H](C)C[C@@H](N)C[C@H]1O
Barrier: 60.5 ± 0.8 kcal/mol
Reaction energy: -7.2 ± 0.8 kcal/mol

Reactant: CC[C@@]12O[C@@H]1C[C@H](N)C[C@H]2C
Product: CC[C@@H]1C(=O)C[C@H](N)C[C@H]1C
Barrier: 60.5 ± 2.1 kcal/mol
Reaction energy: -21.3 ± 0.8 kcal/mol

Reactant: CC[C@@]12O[C@@H]1C[C@H](N)C[C@H]2C
Product: CCC1=C(C)C[C@@H](N)C[C@H]1O
Barrier: 62.7 ± 0.8 kcal/mol
Reaction energy: -9.3 ± 0.8 kcal/mol

Reactant: CC[C@@]12O[C@@H]1C[C@H](N)C[C@H]2C
Product: CC[C@@]12O[C@@H]1C=CC[C@H]2C.N
Barrier: 67.5 ± 0.8 kcal/mol
Reaction energy: +18.7 ± 0.8 kcal/mol

Reactant: CC[C@@]12O[C@@H]1C[C@H](N)C[C@H]2C
Product: C/C=C1\OCC[C@H](N)C[C@H]1C
Barrier: 82.7 ± 2.1 kcal/mol
Reaction energy: +3.9 ± 0.8 kcal/mol

Reactant: CC[C@@]12O[C@@H]1C[C@H](N)C[C@H]2C
Product: CC[C@@]1(C(C)C)O[C@@H]1CC=N
Barrier: 105.5 ± 0.8 kcal/mol
Reaction energy: +17.3 ± 0.8 kcal/mol

Reactant: C=C(Cl)[C@@]1(O)C[C@@H]2O[C@@H]21
Product: C=CO/C=C(/O)C(=C)Cl
Barrier: 55.0 ± 0.6 kcal/mol
Reaction energy: -8.8 ± 0.6 kcal/mol

Reactant: C=C(Cl)[C@@]1(O)C[C@@H]2O[C@@H]21
Product: C=C(Cl)C1(O)C[C]OC1
Barrier: 62.2 ± 0.6 kcal/mol
Reaction energy: +10.1 ± 0.6 kcal/mol

Reactant: C=C(Cl)[C@@]1(O)C[C@@H]2O[C@@H]21
Product: C=C(Cl)C(=O)[C@H]1O[C@H]1C
Barrier: 72.4 ± 0.6 kcal/mol
Reaction energy: -19.9 ± 0.6 kcal/mol

Reactant: C=C(Cl)[C@@]1(O)C[C@@H]2O[C@@H]21
Product: C#C[C@@]1(O)C[C@@H]2O[C@@H]21.Cl
Barrier: 73.1 ± 0.6 kcal/mol
Reaction energy: +32.2 ± 0.6 kcal/mol

Reactant: CC1=C(C)N2PCN12.NOC1=C(S)C1
Product: C[C-]1[NH+]2PCN2C1(C)C1(ON)CC1=S
Barrier: 37.9 ± 1.1 kcal/mol
Reaction energy: +13.8 ± 1.0 kcal/mol

Reactant: C=COBOC.CC1CB1O
Product: COBO[C@@H](C)OB1C[C@@H]1C
Barrier: 39.6 ± 0.8 kcal/mol
Reaction energy: -20.9 ± 0.8 kcal/mol

Reactant: CC(C=O)(OC#CO)OC=S
Product: C/C(=C\OC(O)=C=O)OC=S
Barrier: 28.9 ± 0.8 kcal/mol
Reaction energy: -17.1 ± 0.8 kcal/mol

Reactant: CC(C=O)(OC#CO)OC=S
Product: C=C(C=O)OC=S.O=C=CO
Barrier: 31.8 ± 0.8 kcal/mol
Reaction energy: -7.7 ± 0.8 kcal/mol

Reactant: CC(C=O)(OC#CO)OC=S
Product: C=C(C=O)OC#CO.O=CS
Barrier: 39.4 ± 0.8 kcal/mol
Reaction energy: +12.6 ± 0.8 kcal/mol

Reactant: CC(C=O)(OC#CO)OC=S
Product: C/C(=C/OSC=O)OC#CO
Barrier: 55.2 ± 2.1 kcal/mol
Reaction energy: +18.7 ± 0.8 kcal/mol

Reactant: C#CCC(C)(C)C(C)(O)C#C
Product: C#CC1(C)OC(=C)CC1(C)C
Barrier: 58.8 ± 0.4 kcal/mol
Reaction energy: -29.4 ± 0.4 kcal/mol

Reactant: C#CCC(C)(C)C(C)(O)C#C
Product: C#CC(C)=O.C#CCC(C)C
Barrier: 89.2 ± 0.4 kcal/mol
Reaction energy: +11.6 ± 0.4 kcal/mol

Reactant: C#CCC(C)(C)C(C)(O)C#C
Product: C.C#CCC(C)(C)C(=O)C#C
Barrier: 89.3 ± 0.5 kcal/mol
Reaction energy: +7.9 ± 0.5 kcal/mol

Reactant: C=NC(C)(N)F.CC1=C(O)ON1C
Product: C=NC(C)(N)F.CC(=C=O)N(C)O
Barrier: 9.2 ± 0.9 kcal/mol
Reaction energy: -8.2 ± 0.9 kcal/mol

Reactant: CC1CC1=C=CCN
Product: C=CCC#CCCN
Barrier: 43.1 ± 0.6 kcal/mol
Reaction energy: -15.2 ± 0.6 kcal/mol

Reactant: CC1CC1=C=CCN
Product: C#C[C@@H]1C[C@@H]1C.C=N
Barrier: 46.6 ± 0.6 kcal/mol
Reaction energy: +14.0 ± 0.6 kcal/mol

Reactant: CC1CC1=C=CCN
Product: CC1CC1=C=[C-]C[NH3+]
Barrier: 63.8 ± 0.6 kcal/mol
Reaction energy: +60.1 ± 0.6 kcal/mol

Reactant: CC1CC1=C=CCN
Product: C[C@@H]1C[C@@H]1C1=CCN1
Barrier: 71.3 ± 0.6 kcal/mol
Reaction energy: -10.8 ± 0.6 kcal/mol

Reactant: CC1CC1=C=CCN
Product: C=C=C1CC1C.C=N
Barrier: 74.2 ± 0.6 kcal/mol
Reaction energy: +22.8 ± 0.6 kcal/mol